Lowest calculated barriers found (gas phase, electronic energies; relative to separate molecules; from a machine-learned potential, ±0.7 kcal/mol)

# C=C/N=C/SC(Cl)CC
1. CC[C@@H](Cl)S[C@@H]1CC=N1; barrier 37 kcal/mol; ΔE = 10 kcal/mol  (ring closure (ring of 4))

# C=C1OP1.O/C=C1\C2SN12
1. CC(=O)P[C@@]1(C=O)[C@@H]2SN21; barrier 4 kcal/mol; ΔE = -60 kcal/mol
2. C[C@@]1([C@@]2(C=O)[C@H]3SN32)OP1; barrier 28 kcal/mol; ΔE = -51 kcal/mol  (addition)
3. O=C[C@@]1(C[C@H]2OP2)[C@H]2SN21; barrier 28 kcal/mol; ΔE = -54 kcal/mol  (addition)